Lowest calculated barriers found (electronic energies, gas phase; products apart; closed-shell steps only; from a machine-learned potential)

reactant: C/N=C/[B-]1(C(=O)NC#N)C[OH+]1
product: C/N=C/B(CO)NC#N.[C-]#[O+]
reaction energy: -40 ± 3 kJ/mol
barrier: 111 ± 3 kJ/mol

reactant: C/N=C/[B-]1(C(=O)NC#N)C[OH+]1
product: C/N=C/B(O)CC(=O)NC#N
reaction energy: -193 ± 3 kJ/mol
barrier: 167 ± 3 kJ/mol

reactant: CN(C)/C=C/C(C)(C)C
product: [CH2-]/[N+](C)=C/CC(C)(C)C
reaction energy: 134 ± 3 kJ/mol
barrier: 328 ± 3 kJ/mol

reactant: CC1=C(N)C(C)NN1
product: CC(=N)[C@]1(N)N[C@@H]1C
reaction energy: -23 ± 2 kJ/mol
barrier: 188 ± 9 kJ/mol

reactant: CC1=C(N)C(C)NN1
product: CC1=[NH+][N-][C@H](C)[C@@H]1N
reaction energy: 68 ± 2 kJ/mol
barrier: 233 ± 2 kJ/mol

reactant: CC1=C(N)C(C)NN1
product: C=C/C(N)=C(/C)NN
reaction energy: 59 ± 2 kJ/mol
barrier: 297 ± 2 kJ/mol

reactant: CC1=C(N)C(C)NN1
product: C.Cc1n[nH]cc1N
reaction energy: -64 ± 2 kJ/mol
barrier: 321 ± 2 kJ/mol

reactant: COC1(C)NCBC2=C1SC2
product: C=O.CC1=[NH+]C[BH2-]C2=C1SC2
reaction energy: 122 ± 3 kJ/mol
barrier: 142 ± 3 kJ/mol

reactant: COC1(C)NCBC2=C1SC2
product: C=S.COC1(C)C#CBCN1
reaction energy: 310 ± 3 kJ/mol
barrier: 343 ± 9 kJ/mol